Computed reactions, easiest found (gas phase, electronic energies; products apart; from a machine-learned potential, ±0.03 eV)

C/C=C(/N=C=N)C(C)NC
  CC/C(=N\C#N)C(C)NC   Ea = 2.15 eV, energy change -0.49 eV  ([1,5] hydrogen shift)
  CCC1=NC(=N)N(C)C1C   Ea = 2.67 eV, energy change -1.35 eV
  CC=C=C(C)NC.N#CN   Ea = 2.93 eV, energy change 1.04 eV
  C/C=N\C.CC=C=NC=N   Ea = 3.14 eV, energy change 1.49 eV